Computed reactions, easiest found (gas phase, electronic energies; relative to separate molecules; products apart, ions in contact; closed-shell steps only; machine-learned potential)

reaction, barrier, reaction energy (kcal/mol)
CO[Si]1(O)C=C1.O=C1CNSN1 >> C=C[Si](O)(OC)N1SNCC1=O  28.8 ± 0.8  -69.9 ± 0.8
CO[Si]1(O)C=C1.O=C1CNSN1 >> CO[Si@]1(O)C[C@@H]1N1CC(=O)NS1  44.4 ± 0.8  -17.8 ± 0.8
CO[Si]1(O)C=C1.O=C1CNSN1 >> CO[Si@]1(O)[C@H]2C(=O)CNSN[C@H]21  44.8 ± 0.8  -23.1 ± 0.8
O=C=C1CCN2OC12 >> O=C=C1CCNC1=O  40.2 ± 2.1  -68.3 ± 0.6
O=C=C1CCN2OC12 >> O=C=C1CC=NC1O  46.5 ± 2.1  -43.0 ± 0.6
O=C=C1CCN2OC12 >> O=C=C1CCN1C=O  46.5 ± 2.1  -26.2 ± 0.6
O=C=C1CCN2OC12 >> N=CCC(=C=O)C=O  51.5 ± 0.6  -46.5 ± 0.6
CCC(N)(CO)CO >> C[CH-]C([NH3+])(CO)CO  77.8 ± 0.6  77.2 ± 0.6
CCC(N)(CO)CO >> CCCC(=N)CO.O  81.9 ± 0.6  5.3 ± 0.6
CCC(N)(CO)CO >> C=O.CCC(N)CO  100.4 ± 0.6  22.1 ± 0.6
CCC(N)(CO)CO >> CC.N=C(CO)CO  102.1 ± 0.6  17.4 ± 0.6
CCC(N)(CO)CO >> CC[C@]1(N)C[C@@H]1O.O  104.7 ± 2.1  22.8 ± 0.6
CCC(N)(CO)CO >> CCC(=N)CO.CO  106.1 ± 0.6  19.9 ± 0.6
C=C(C)OCC1(C)CO1 >> C=C(C)O/C=C(\C)CO  61.9 ± 0.4  -10.0 ± 0.4
C=C(C)OCC1(C)CO1 >> C=C(CO)COC(=C)C  62.1 ± 0.4  -6.6 ± 0.4
C=C(C)OCC1(C)CO1 >> C=C(C)OCC(C)C=O  62.3 ± 2.0  -18.9 ± 0.4
C=C(C)OCC1(C)CO1 >> C=C(C)O/C=C(/C)CO  64.8 ± 0.4  -9.3 ± 0.4
C=C(C)OCC1(C)CO1 >> C[C@]12CC[C@](C)(OC1)O2  69.4 ± 2.0  -41.3 ± 0.4
C=C(C)OCC1(C)CO1 >> C=C=C.CC1(CO)CO1  85.5 ± 0.4  33.2 ± 0.4
C#CCN1CC1.N[C]C1=CC1O >> C=C=CN1CC1.N=C=C1CC1O  29.4 ± 0.9  -32.1 ± 0.9
C#CCN1CC1.N[C]C1=CC1O >> C=C(CN1CC1)OC1C=C1[C]N  44.1 ± 0.8  -33.5 ± 0.8
O[C@H]1C[C@H](F)ON1S >> O[C@@H](F)C[C@H](O)N=S  42.8 ± 0.6  -15.5 ± 2.1
O[C@H]1C[C@H](F)ON1S >> F.OC1C=CON1S  55.4 ± 0.6  19.0 ± 0.6
CSC(C)(CC(C)C)N(C)S >> C/C(CC(C)C)=[N+](\C)S.C[S-]  45.0 ± 0.8  40.3 ± 0.8
CONC(=S)C(C)(C)S >> CO/N=C(/S)C(C)(C)S  33.4 ± 0.6  2.8 ± 0.6
CONC(=S)C(C)(C)S >> CONC1(S)SC1(C)C  33.8 ± 0.6  10.2 ± 0.6
CONC(=S)C(C)(C)S >> C=O.CC(C)(S)C(=N)S  37.1 ± 0.7  -15.6 ± 0.6
CONC(=S)C(C)(C)S >> CC(C)S.CON=C=S  83.6 ± 0.7  24.3 ± 0.6
C=CCC(=O)Cl.COSC#CCl >> C=C/C=C(/Cl)O/C(=C/Cl)SOC  32.3 ± 0.8  -18.9 ± 0.8
CO/C=C/S.C[C@@H](N)[C@H](C)N >> CO[C@H](CS)N[C@H](C)[C@H](C)N  42.9 ± 0.8  -21.3 ± 0.8
CO/C=C/S.C[C@@H](N)[C@H](C)N >> CO[C@H](CS)N[C@@H](C)[C@@H](C)N  45.5 ± 0.8  -21.1 ± 0.8
CO/C=C/S.C[C@@H](N)[C@H](C)N >> CO[C@H](CS)[C@](C)(N)[C@H](C)N  83.6 ± 0.8  -23.0 ± 0.8
C=C=NC(C)C(=O)CC=C >> C=CC/C(=C\C)OCC#N  34.2 ± 0.7  -5.2 ± 0.7
C=C=NC(C)C(=O)CC=C >> C=CC/C(=C/C)OCC#N  34.4 ± 0.7  -3.9 ± 0.7
C=C=NC(C)C(=O)CC=C >> C=C1CCCC(=O)C(C)=N1  38.3 ± 0.7  -30.2 ± 0.7
C=C=NC(C)C(=O)CC=C >> C=CCC1OC(=C)N=C1C  41.2 ± 0.7  -19.8 ± 0.7
C=C=NC(C)C(=O)CC=C >> C=C=NC(C)/C(O)=C\C=C  65.5 ± 0.7  4.0 ± 0.7
C=C=NC(C)C(=O)CC=C >> C=C=N[C@H](C)[C@H]1C=CCO1  69.2 ± 2.1  2.6 ± 0.7
C=C=NC(C)C(=O)CC=C >> C=CCC1=C(C)NC(=C)O1  74.6 ± 0.7  -12.2 ± 0.7
CNSCC[C@H](C)[C@@H](N)C=S >> C/C=C\CSNC.N/C=C\S  41.6 ± 0.8  18.7 ± 0.8
CNSCC[C@H](C)[C@@H](N)C=S >> C/C=C\CSNC.[NH3+]/C=C\[S-]  52.0 ± 0.8  37.8 ± 0.8